Computed reactions and their energies (gas phase, electronic energies; reactants and products apart; closed-shell steps only; from a machine-learned potential, ±3 kJ/mol)

reaction, reaction energy (kJ/mol)
C=NBC(C)=O.COC#CCCl >> COC(=C=CCl)CNBC(C)=O  -192
CC(S)SCO.CCOC(=S)Br >> CCO[C@@](S)(Br)S[C@@H](C)SCO  -27
CC(S)SCO.CCOC(=S)Br >> CCO[C@@H](Br)SOCS[C@H](C)S  28
CC(S)SCO.CCOC(=S)Br >> CCO[C@@](S)(Br)[C@@](C)(S)SCO  -37
CNC1(C)SC/C1=C(/Cl)OCl >> C/N=C(C)\C(CS)=C(/Cl)OCl  -4
C=C(F)C(C)CP >> C#CC(C)CP.F  117
C=C(F)C(C)CP >> C=C=C(C)CP.F  105
C=C(F)C(C)CP >> C[C@@H]1CP[C@]1(C)F  -26
C=C(F)C(C)CP >> C[C@@]1(F)C[C@H]1CP  33